Computed reactions and their energies (gas phase, electronic energies; relative to the pair in contact; products in contact)

O=C=NCc1ccc([NH2:1])cc1.[NH4+:2]>>O=C=NCc1ccc([NH3+:1])cc1.[NH3:2]
broken N2–H3; formed N1–H3
ΔE 17 ± 4 kJ/mol

N[c:1]1ccc(CN=C=O)c[cH:2]1.[NH4+:3]>>N[C@@H:1]1C=CC(CN=C=O)=C[C@H:2]1[NH3+:3]
broken N3–H4; formed C1–H4, C2–N3
ΔE 138 ± 4 kJ/mol

* * *

O=C=NCC[NH2:1].[NH4+:2]>>O=C=NCC[NH3+:1].[NH3:2]
broken N2–H3; formed N1–H3
ΔE -2 ± 2 kJ/mol

* * *

O=C=N[CH2:1][CH2:2][F:3].[N-]=[N+]=[N-]>>O=C=N[CH:1]=[CH2:2].[FH:3].[N-]=[N+]=[N-]
broken C1–H4, C2–F3; formed F3–H4
ΔE -14 ± 3 kJ/mol

* * *

COC(=O)CN=[C:1]=[O:2].[BH4-:3]>>COC(=O)C/N=[CH:1]/[O:2][BH3-:3]
broken B3–H4; formed C1–H4, O2–B3
ΔE -93 ± 3 kJ/mol

O=C=NCC(=O)[O:1][CH3:2].[BH4-:3]>>O=C=NCC(=O)[O-:1].[BH3:3].[CH4:2]
broken O1–C2, B3–H4; formed C2–H4
ΔE -40 ± 3 kJ/mol

* * *

C[N:1]=[C:2]=O.[BH4-:3]>>C[N:1]([CH:2]=O)[BH3-:3]
broken B3–H4; formed N1–B3, C2–H4
ΔE -154 ± 2 kJ/mol

O=C=[N:2][CH3:1].[BH4-:3]>>[BH3:3].[CH4:1].[O-]C#[N:2]
broken C1–N2, B3–H4; formed C1–H4
ΔE -10 ± 1 kJ/mol

CN=[C:1]=[O:2].[BH4-:3]>>C/N=[C:1](/[OH:2])[BH3-:3]
broken B3–H4; formed C1–B3, O2–H4
ΔE -62 ± 1 kJ/mol

CN=[C:1]=[O:2].[BH4-:3]>>C[N+]#[C-:1].[H:4][H:5].[O:2]=[BH2-:3]
broken C1–O2, B3–H4, B3–H5; formed O2–B3, H4–H5
ΔE 24 ± 2 kJ/mol

* * *

O=C=N[CH2:1][O:2]C(F)(F)F.[Br-:3]>>FC(F)(F)[O-:2].O=C=N[CH2:1][Br:3]
broken C1–O2; formed C1–Br3
ΔE 32 ± 3 kJ/mol

O=C=[N:2][CH2:1]OC(F)(F)F.[Br-:3]>>FC(F)(F)O[CH2:1][Br:3].[O-]C#[N:2]
broken C1–N2; formed C1–Br3
ΔE 93 ± 3 kJ/mol